Computed barriers and reaction energies (gas phase, electronic energies; products apart, ions in contact; closed-shell steps only)

reactant: C/C=C/C(C(C)=[CH2:1])=[CH:2]\CC
product: C/C=C/C1=C(C)[CH2:1][CH:2]1CC
bonds: formed C1–C2
barrier: 1.73 ± 0.02 eV
reaction energy: 0.11 ± 0.02 eV

reactant: CC/C([CH2:1]O)=[N:2]\S
product: CC/C(=[CH:1]\O)[NH:2]S
bonds: broken C1–H3; formed N2–H3
barrier: 2.82 ± 0.02 eV
reaction energy: 0.45 ± 0.02 eV

reactant: CC/[C:1]([CH2:2]O)=[N:3]\[SH:4]
product: CC[C:1]#[N:3].[OH+]=[CH2:2].[SH-:4]
bonds: broken C1–C2, N3–S4
barrier: 3.25 ± 0.09 eV
reaction energy: 2.91 ± 0.09 eV

reactant: OC/C(=N/[SH:3])[CH2:2][CH3:1]
product: OCC(N=[S:3])=[CH2:2].[CH4:1]
bonds: broken C1–C2, S3–H4; formed C1–H4
barrier: 3.35 ± 0.02 eV
reaction energy: 1.67 ± 0.09 eV

reactant: CC/[C:1](=N\S)[CH2:2][OH:3]
product: CC/[CH:1]=N\S.[CH2:2]=[O:3]
bonds: broken C1–C2, O3–H4; formed C1–H4
barrier: 4.29 ± 0.02 eV
reaction energy: 1.08 ± 0.02 eV